[1,6] hydrogen shift, calculated (gas phase, electronic energies; machine-learned potential)

barrier, reaction energy in eV
- COC([O-])=C=C(C)C(C)=[NH2+] → COC(O)=C=C(C)C(C)=N: 0.21 ± 0.03, -0.29 ± 0.03
- CC(=O)/C(C)=C\NS → C/C(O)=C(C)/C=[NH+]\[S-]: 0.60 ± 0.02, 0.41 ± 0.02
- CCC(=C=C(S)OC)/N=N/C → CCC(=C=C([S-])OC)/N=[NH+]/C: 0.81 ± 0.03, 0.46 ± 0.03
- C#C/C(Br)=C\N(C)O → C=C=C(Br)/C=[N+](/C)[O-]: 1.00 ± 0.03, -0.36 ± 0.02
- COC([O-])=C=C(C)C(C)=[NH2+] → C=C(N)C(C)=C=C(O)OC: 1.11 ± 0.03, -0.19 ± 0.03
- C/C=C(\OC)SC#CN=S → C=C/C(OC)=[S+]\[C-]=C\N=S: 2.06 ± 0.09, 1.18 ± 0.09
- COC1=C(Cl)C(C)=C=NC1 → COC1C=N[C]C(C)=C1Cl: 2.06 ± 0.03, 0.40 ± 0.03